Lowest calculated barriers found (electronic energies, gas phase; products apart; closed-shell steps only)

reaction, barrier, reaction energy (kcal/mol)
O=NC1(CF)CNO1>>O=[N+]=C(CF)CN[O-],30.6 ± 2.1,-5.2 ± 0.6
O=NC1(CF)CNO1>>C=NO/C(CF)=N\O,32.0 ± 0.6,-28.8 ± 0.6
O=NC1(CF)CNO1>>FCC1=NOCNO1,38.8 ± 0.6,-31.7 ± 0.6
O=NC1(CF)CNO1>>FCC1=CNO1.N=O,53.2 ± 0.6,31.6 ± 2.1
O=NC1(CF)CNO1>>O=N/C(=C/F)CNO,70.7 ± 0.6,-12.8 ± 0.6
C=C(C)C/C(C)=C(/C)NC>>CC1=C(C)N(C)C(C)(C)C1,50.4 ± 0.8,-18.2 ± 0.7
C=C(C)C/C(C)=C(/C)NC>>C=C1C[C@H](C)C[C@]1(C)NC,69.5 ± 2.1,-11.9 ± 0.7
C=C(C)C/C(C)=C(/C)NC>>CN/C(C)=C(/C)C=C(C)C,78.2 ± 0.7,-3.9 ± 0.7
CO[C@](F)(Cl)[C@H](C)O>>CO/C(F)=C(\C)O.Cl,43.1 ± 0.6,27.7 ± 0.6
CO[C@](F)(Cl)[C@H](C)O>>CC(O)C(=O)F.CCl,64.1 ± 0.6,-3.0 ± 0.6
CO[C@](F)(Cl)[C@H](C)O>>CO/C(Cl)=C(/C)O.F,65.2 ± 0.6,18.7 ± 0.6
CO[C@](F)(Cl)[C@H](C)O>>CC(O)C(=O)Cl.CF,74.7 ± 0.6,6.9 ± 0.6
CO[C@](F)(Cl)[C@H](C)O>>C=CC(F)(Cl)OC.O,75.9 ± 0.6,17.6 ± 0.6
CO[C@](F)(Cl)[C@H](C)O>>CO[C@@](O)(Cl)[C@@H](C)F,79.5 ± 0.6,-1.1 ± 0.6
CO[C@](F)(Cl)[C@H](C)O>>C/C(O)=C(\F)Cl.CO,89.2 ± 0.6,28.2 ± 0.6
COC[C@H]1C[C@H](C)[C@H]1N>>C=CC.COC/C=C\N,73.6 ± 2.1,19.2 ± 0.6
COC[C@H]1C[C@H](C)[C@H]1N>>COCC1C=C(C)C1.N,80.3 ± 0.6,19.9 ± 0.6
COC[C@H]1C[C@H](C)[C@H]1N>>C/C=C(/N)C(C)COC,87.5 ± 2.1,-5.5 ± 0.6
COC[C@H]1C[C@H](C)[C@H]1N>>CCCC(C=N)COC,90.9 ± 0.6,-5.0 ± 0.6